Calculated reactions, lowest barriers found (electronic energies, gas phase; closed-shell steps only; from a machine-learned potential, ±0.02 eV)

product, barrier, reaction energy (eV)

NC1CCC2(NN2)O1
N=CCCC1(O)NN1	2.09	+0.26
NC(O)CCC1=NN1	2.86	+0.95
CCC(N)OC1=NN1	4.42	+1.08